Ring closure (ring of 5), calculated barrier and reaction energy (gas phase, electronic energies; closed-shell steps only; from a machine-learned potential)

barrier, reaction energy in kcal/mol
C=C([O-])N=C=C=[N+]1CN1 → O=C1CC(N2CN2)=C=N1: 14 ± 2, -26 ± 2
FC(F)C=C=Cc1ccco1 → FC(F)/C=C1\C=C2C=CC1O2: 78 ± 1, 61 ± 1
FC(F)C=C=Cc1cccs1 → FC(F)/C=C1\C=C2C=CC1S2: 91 ± 1, 67 ± 1
C=C=CC(=O)/C(=C/C)NO → C=C1C=C([O-])/C(=C/C)[NH+]1O: 22 ± 1, 5 ± 1
C=C=Cc1ccco1 → C=C1C=C2C=CC1O2: 79 ± 1, 61 ± 1